Addition, calculated reaction energy (electronic energies, gas phase; relative to separate molecules; closed-shell steps only; ±3 kJ/mol)

(reaction energy; kJ/mol)
C#CCNF.CC(F)/N=C\Cl>>C[C@H](F)N[C@@H](Cl)C=C=CNF  -91
C=CPC.CC1=CB1CN>>C/P=C\C[C@H]1B(CN)[C@@H]1C  -31
C#CC(S)C=C.O=c1occoc1=O>>C#C/C(S)=C\CC1COC(=O)C(=O)O1  -134
C1CPCNO1.OC1=CSBO1>>OC1(N2CPCCO2)CSBO1  -84
CC#CPO.Cl/C=C\CCl>>C/C=C(\PO)C(Cl)/C=C/Cl  -133
CC/C(F)=C\Cl.N#CS/C=C/Br>>C/C=C(\F)C(Cl)C(=N)S/C=C/Br  -64
C/C=C(/S)OC.FC#CS>>COC(=S)C(C)/C(S)=C/F  -305
CCC(=O)CS.S=C(Cl)C1CC1>>CCC(O)(CS)SC(Cl)=C1CC1  34
C=CPC.CC1=CB1CN>>C=C1B(CN)[C@H]1[C@@H](C)PC  -8
CC(O)CBr.N=C1CC=CN1>>C[C@H](CBr)O[C@H]1CNC(=N)C1  -48
C=C(CS)NN.CC/C=C/PC>>C/C=C\[C@H](C[C@@H](CS)NN)PC  -73
C=C(CC)SO.[C-]#[N+]CNC=N>>CCC(C)([C]/N=C\NC=N)SO  -10
C=C=CNCN.N=C[C@H]1[C@H]2CN12>>C=C(/C=N\CN)[C@H](N)[C@H]1[C@H]2CN12  -131
C=C(N)[SiH2]Br.CCNC(F)=S>>CC/N=C(\F)SCC(N)[SiH2]Br  -17
CN(C=N)CS.NC1=CCOS1>>CN(CS)[C@H](N)[C@@H]1COSC1=N  -65
C=NNC=C=O.CSNC(O)O>>C=NN/C=C(/O)OC(O)NSC  -71
O=CC1NO1.PSC1=NCC1>>C1CC(SPOCC2NO2)=N1  -119
C/C=C\P.CCCNPS>>CC(CP)CCCNPS  -90
CN(C=N)CS.NC1=CCOS1>>CN(C=N)CS[C@H]1COS[C@@H]1N  -68
C=C=CC(C)=O.CC(=O)OS>>CC(=O)C#CCOC(C)OS  64
BCC/C=N\C.O[C@H]1C[C@@]1(S)Br>>BCC[C@H](NC)S[C@@]1(Br)C[C@@H]1O  -75
C#COC=S.C=CC(O)CCl>>C=CC(CCl)OC[C]OC=S  59
C#CPC.CCC#CNC>>CCC(=C=NC)/C=C/PC  -221
BrC1N=CCO1.CC#CSN>>C/C(=C\SN)N1C=COC1Br  -139
C#COC=S.C=CC(O)CCl>>C#CO[C@H](S)O[C@H](C=C)CCl  -46